Computed reactions and barriers (gas phase, no zero-point energy; reactants and products apart; closed-shell steps only)

Br[CH:2]1C[O:1]1.CO[CH:4]=[CH2:3]>>CO[C@H:4]1[O:1]C[C@@H:2](Br)[CH2:3]1
broken O1-C2; formed O1-C4, C2-C3
activation energy 2.62 ± 0.09 eV, ΔE -2.28 ± 0.02 eV

* * *

CSC1[CH2:1][O:2]1.[CH3:3][NH2:4].[OH2:5]>>CSC([CH3:1])[OH:2].[CH2:3]=[NH:4].[OH2:5]
broken C1-O2, C3-H6, N4-H7, O5-H8; formed C1-H6, O2-H8, H7-O5
activation energy 2.10 ± 0.03 eV, ΔE -0.81 ± 0.02 eV